Lowest calculated barriers found (gas phase, electronic energies; products apart; closed-shell steps only)

CS(=O)(=O)[SiH2]Cc1cccs1
- CS(=O)O[SiH2]Cc1cccs1: energy change -95 ± 3 kJ/mol, activation energy 73 ± 3 kJ/mol
- C=S(=O)(O)[SiH2]Cc1cccs1: energy change 185 ± 3 kJ/mol, activation energy 251 ± 3 kJ/mol
- CS(=O)([O-])=[SiH]CC1C=CC=[S+]1: energy change 256 ± 9 kJ/mol, activation energy 280 ± 9 kJ/mol
- O=S1(=O)C[C@H]2C=C[C@H](C[SiH2]1)S2: energy change 171 ± 3 kJ/mol, activation energy 358 ± 3 kJ/mol
- CS(=O)(=O)[SiH2]/C=C1\C=CCS1: energy change 54 ± 3 kJ/mol, activation energy 409 ± 3 kJ/mol
- C=C=CC(=S)C[SiH2]S(C)(=O)=O: energy change 182 ± 3 kJ/mol, activation energy 449 ± 3 kJ/mol

C#C[SiH2]CC(C)(C)C
- C=C=[SiH]CC(C)(C)C: energy change 92 ± 2 kJ/mol, activation energy 262 ± 2 kJ/mol
- CC1(C)CC=C[SiH2]C1: energy change -108 ± 2 kJ/mol, activation energy 362 ± 9 kJ/mol
- C#C.CC(C)(C)C=[SiH2]: energy change 248 ± 2 kJ/mol, activation energy 413 ± 2 kJ/mol
- C=C1CC(C)(C)C[SiH2]1: energy change -87 ± 2 kJ/mol, activation energy 430 ± 2 kJ/mol
- C=C1[SiH2]C1C(C)(C)C: energy change 74 ± 2 kJ/mol, activation energy 435 ± 2 kJ/mol
- C#C[SiH2]C.C=C(C)C: energy change 82 ± 2 kJ/mol, activation energy 440 ± 2 kJ/mol
- CC(C)(C)[SiH2]C1=CC1: energy change 97 ± 2 kJ/mol, activation energy 457 ± 3 kJ/mol
- C#C[SiH](C)C(C)(C)C: energy change -38 ± 2 kJ/mol, activation energy 508 ± 9 kJ/mol